Isomers by computed energy, eV (electronic energies, gas phase; best shapes found; ±0.02 eV)

C[C@H]1CC[C@@H](CN)C1 < CCC(C)CCC=N < CCC(C)C/C=C\N < CC[C@@H]1C[C@@H](CN)C1 < CCC(C)CC[C]N
0.00, 0.44, 0.47, 0.82, 1.94